[1,5] shift of a group, calculated barrier (gas phase, no zero-point energy; closed-shell steps only; ±3 kJ/mol)

barrier in kJ/mol
- C=C(C)/C=C/CCl → C=C/C=C(/C)CCl: 237
- C=C(/C=C/CCl)SC → C=C/C=C(\CCl)SC: 238
- C/N=C(C)\C=C(\C)OC → CC(=O)/C=C(/C)N(C)C: 265
- CC(=O)C(C=[N+](C)C)CCl → C/N=C\C(CCl)/C(C)=[O+]\C: 366
- C=C(F)/C=C/C(F)F → F/C=C/C=C(/F)CF: 370
- C=C/C=C/[Si](C)(C)C → CC/C=C\C=[Si](C)C: 402